Calculated relative energies of isomers, kcal/mol (electronic energies, gas phase; best shapes found; machine-learned potential)

CC#CC(N)(CC)C(C)=N < C/C=C1/NC1(CC)C(C)=N < CC[C@]12[NH2+][C-]1[C@@H](C)N=C2C < CC[C@]12[NH2+][C-]1[C@@H](C)CC2=N < C=C=[C-]C([NH3+])(CC)C(C)=N
0.0, 5.6 ± 0.7, 32.7 ± 0.7, 33.2 ± 0.7, 59.4 ± 0.7

ClC/C=C\Oc1ccccc1 < Cl/C=C\[C@H]1O[C@]12C=CC=CC2 < ClC/C=C1\OC12C=CCC=C2
0.0, 36.4 ± 0.8, 39.9 ± 0.8

C/C(Cl)=C(\C)C(N)O < C[C@H](Cl)[C@]1(C)O[C@H]1N < C[C@@]1(Cl)[C@@H](N)[C@]1(C)O
0.0, 7.2 ± 0.6, 11.4 ± 0.6

CC1B(S)CCC1=O < C[C@H]1BS[C@@H](C)C1=O < C=C/C(=C/C)OBS < C=CC(=O)C(C)BS < C/C=C1\OSBC1C < C=C=C(O)C(C)BS
0.0, 4.7 ± 0.6, 5.6 ± 0.6, 24.2 ± 0.6, 37.0 ± 0.6, 51.1 ± 0.6

C[C@]1([C@H](N)Cl)S/C1=C/Br < CC(=C=C(S)Br)C(N)Cl < C[C@](S)(C#CBr)[C@H](N)Cl
0.0, 10.4 ± 0.6, 16.9 ± 0.6

C/C=C/C(=N)C(N)=O < C/C=C/C(C=O)=N\N < CC/C=C1/NNC1=O < C/C=C/C(=C\[O-])[NH+]=N < C/C=C/C(=C=O)NN < C/C=C/C1=C(O)NN1 < C=CC1C(O)=C1NN
0.0, 36.4 ± 0.6, 41.5 ± 0.6, 51.3 ± 0.6, 58.7 ± 0.6, 65.2 ± 0.6, 95.5 ± 0.6

C=C(C=S)C/C(C)=C/S < C=C=CSC(S)C(=C)C < C=C[CH-][S+]1SC1C(=C)C
0.0, 21.4 ± 0.6, 28.2 ± 0.6

OC1=C(Br)CC(S)C1 < OC1(S)CCC=C1Br < O[C@]12C[C@H](C[C@@H]1Br)S2 < C/C(O)=C(/Br)CC=S < C/C(Br)=C(/O)CC=S < CC(S)CC(Br)=C=O
0.0, 2.6 ± 0.6, 6.3 ± 0.6, 14.3 ± 0.6, 14.6 ± 0.6, 17.9 ± 0.6

N/C=C(\C=S)SNC(N)=O < NSC(=C=S)C(N)C(N)=O < N[C@H]1C(=C=S)SN[C@@]1(N)O < N=C(O)C(N)C(=C=S)SN < N=CC(N)(O)NSC#CS < N[C@@H](C=C=S)[C@](N)(O)N=S
0.0, 23.6 ± 0.7, 34.4 ± 0.7, 40.2 ± 0.7, 60.8 ± 0.7, 63.7 ± 2.1

C=CC(Cl)C(C)C < CC(C)/C=C/CCl < C[C@H]1C[C@@H]1CCCl < CC(C)[C@H]1C[C@@H]1Cl
0.0, 0.1 ± 0.5, 6.5 ± 0.5, 7.3 ± 0.5